Computed reactant, transition state and product (gas phase, no zero-point energy; from a machine-learned potential, ±0.6 kcal/mol)

CSC(F)/C(N)=C(\C)Cl → C=S.CC(Cl)/C(N)=C/F

Start (Å)
C 0.8 -0.6 2.1
S -0.5 -1.8 1.5
C -0.9 -1.1 -0.1
F -2.3 -1.4 -0.2
C -0.7 0.4 -0.3
N -1.6 1.1 0.6
C 0.2 0.9 -1.1
C 1.2 0.2 -1.9
Cl 0.3 2.6 -1.1
H 0.5 -0.3 3.1
H 0.9 0.2 1.5
H 1.8 -1.1 2.2
H -0.4 -1.7 -0.9
H -1.7 2.1 0.3
H -2.4 0.7 0.8
H 1.1 -0.9 -1.9
H 2.2 0.4 -1.6
H 1.1 0.5 -2.9

Saddle point (Å), 41.2 kcal/mol above the start
C 1.0 -0.6 1.9
S -0.2 -1.7 1.5
C -1.2 -1.1 -0.3
F -2.4 -1.5 -0.1
C -1.0 0.3 -0.3
N -1.9 1.1 0.2
C 0.4 0.7 -0.4
C 1.3 0.1 -1.4
Cl 0.6 2.5 -0.4
H 0.8 0.1 2.7
H 0.8 0.3 0.7
H 2.0 -0.9 1.7
H -0.6 -1.7 -1.0
H -1.8 2.1 0.2
H -2.9 0.7 0.3
H 1.3 -1.0 -1.3
H 2.3 0.4 -1.2
H 1.1 0.3 -2.4

Product (Å), 20.6 kcal/mol from the start
C -0.0 -0.7 2.8
S 0.4 -2.0 1.8
C -1.3 -0.6 -0.8
F -2.6 -0.8 -0.4
C -0.6 0.4 -0.3
N -1.1 1.2 0.7
C 0.8 0.6 -0.7
C 1.4 -0.3 -1.7
Cl 1.0 2.3 -1.3
H -1.0 -0.7 3.3
H 1.4 0.6 0.2
H 0.6 0.1 2.9
H -1.0 -1.4 -1.6
H -0.8 2.1 0.6
H -2.1 1.1 0.8
H 1.4 -1.3 -1.4
H 2.4 0.0 -2.0
H 0.8 -0.3 -2.7

Bond lengths, start to saddle to product (Å; atoms in order): C1-H11 1.09, 1.54, 3.22; S2-C3 1.83, 2.17, 3.42; C7-H11 2.69, 1.24, 1.09